Calculated reactions, lowest barriers found (gas phase, electronic energies; products apart; closed-shell steps only; machine-learned potential)

From B[C@H]1C(C)(C)C(N)=C[C@]1(C)O
- BC(C(C)=O)C(C)(C)C(=C)N: ΔE = 34 ± 3 kJ/mol; activation energy 265 ± 3 kJ/mol


From CC1=C(NS)CCC1
- C=C1CCCC1=N.S: ΔE = 26 ± 2 kJ/mol; activation energy 184 ± 9 kJ/mol  (loss of hydrogen sulfide)
- CC1CCC/C1=N\S: ΔE = -32 ± 2 kJ/mol; activation energy 282 ± 2 kJ/mol  ([1,3] hydrogen shift)
- CCCC(C)=C=NS: ΔE = 89 ± 2 kJ/mol; activation energy 431 ± 2 kJ/mol


From C#CC1=C(C(=O)O)NC1
- C#CC(=C)C(=N)C(=O)O: ΔE = -53 ± 3 kJ/mol; activation energy 126 ± 3 kJ/mol  (ring opening)
- OC1=C2NCC2=C=CO1: ΔE = 181 ± 3 kJ/mol; activation energy 187 ± 3 kJ/mol  (ring closure (ring of 6))
- C=C=C1C[NH+]=C1C(=O)[O-]: ΔE = 70 ± 3 kJ/mol; activation energy 194 ± 3 kJ/mol  ([1,6] hydrogen shift)
- O=C=C1NCC1=C=CO: ΔE = 139 ± 3 kJ/mol; activation energy 302 ± 3 kJ/mol  ([1,5] shift of a group)
- C#CC1=CNC1.O=C=O: ΔE = -13 ± 3 kJ/mol; activation energy 302 ± 3 kJ/mol  (loss of carbon dioxide)
- C#CC1=CNC1=C(O)O: ΔE = 120 ± 3 kJ/mol; activation energy 324 ± 3 kJ/mol  ([1,5] hydrogen shift)
- C=C=C1CN=C1C(=O)O: ΔE = -7 ± 3 kJ/mol; activation energy 370 ± 3 kJ/mol  ([1,5] hydrogen shift)


From CCCN(SC)C(C)OC
- C=S.CCCNC(C)OC: ΔE = 83 ± 3 kJ/mol; activation energy 234 ± 3 kJ/mol
- C=CC.COC(C)NSC: ΔE = 77 ± 3 kJ/mol; activation energy 345 ± 3 kJ/mol  (loss of propene)
- C/C=N\CCC.C=O.CS: ΔE = 106 ± 3 kJ/mol; activation energy 363 ± 3 kJ/mol
- C.CCCN(SC)C(C)=O: ΔE = -79 ± 3 kJ/mol; activation energy 417 ± 3 kJ/mol  (loss of methane)
- CC[C@H](C)N(SC)[C@H](C)O: ΔE = -43 ± 3 kJ/mol; activation energy 457 ± 9 kJ/mol


From C/C=C(/CO)B(C)C(C)Cl
- C/C=C(/CO)C(C)B(C)Cl: ΔE = -114 ± 3 kJ/mol; activation energy 119 ± 3 kJ/mol
- C=CCl.CB/C(=C\C)CO: ΔE = 145 ± 3 kJ/mol; activation energy 168 ± 3 kJ/mol
- CC[C@]1(B(C)[C@H](C)Cl)CO1: ΔE = 41 ± 3 kJ/mol; activation energy 288 ± 3 kJ/mol
- CC[C@]1(B(C)[C@@H](C)Cl)CO1: ΔE = 38 ± 3 kJ/mol; activation energy 289 ± 3 kJ/mol


From C[C@H](CN)[C@](O)(S)CF
- CC(CN)C(=S)CF.O: ΔE = 46 ± 3 kJ/mol; activation energy 171 ± 3 kJ/mol  (loss of water)
- CC(CN)C(=O)CF.S: ΔE = 35 ± 3 kJ/mol; activation energy 203 ± 3 kJ/mol  (loss of hydrogen sulfide)
- C=C(C)C(O)(S)CF.N: ΔE = 56 ± 3 kJ/mol; activation energy 278 ± 3 kJ/mol  (loss of ammonia)
- C[C@H](CN)[C@@](F)(S)CO: ΔE = 0 ± 3 kJ/mol; activation energy 298 ± 3 kJ/mol
- C/C(CN)=C(/S)CF.O: ΔE = 55 ± 3 kJ/mol; activation energy 301 ± 3 kJ/mol  (loss of water)
- CC(CN)C(O)=S.CF: ΔE = 31 ± 3 kJ/mol; activation energy 322 ± 3 kJ/mol  (loss of fluoromethane)
- C[C@@H](S)[C@@](O)(CN)CF: ΔE = -6 ± 3 kJ/mol; activation energy 330 ± 3 kJ/mol